Computed reactions and their energies (gas phase, no zero-point energy; products apart, ions in contact; closed-shell steps only; ±0.7 kcal/mol)

CO[C@@H]1P([OH:2])[C@H](F)NC=[CH:1]1 → CO[C@@H]1P([O-:2])[C@H](F)[NH+]=C[CH2:1]1 ([1,4] hydrogen shift): broken O2–H3; formed C1–H3; ΔE +30.7 kcal/mol

CO[C@H:1]1C=C[NH:2][C@@H:3](F)[P:4]1O → CO/[CH:1]=C/C=[NH:2].O/[P:4]=[CH:3]/F (retro-[4+2] cycloaddition): broken C1–P4, N2–C3; ΔE +42.3 kcal/mol

CO[C@H]1C=C[NH:1][C@@H:2]([F:3])P1O → COC1C=C[N:1]=[CH:2]P1O.[FH:3] (loss of hydrogen fluoride): broken N1–H4, C2–F3; formed F3–H4; ΔE +16.8 kcal/mol

CO[C@H:1]1C=CN[C@@H](F)[P:2]1[OH:3] → CO[C:1]1=[P:2]C(F)NC=C1.[OH2:3] (loss of water): broken C1–H4, P2–O3; formed O3–H4; ΔE +15.1 kcal/mol

CO[C@H]1C=C[NH:1][C@@H:2](F)[P:3]1O → COC(/C=C\[N:1]=[CH:2]\F)[PH:3]O (rearrangement): broken N1–H4, C2–P3; formed P3–H4; ΔE +19.8 kcal/mol

C[C@H]1C(O)=NCO[C@@:1]1([CH3:2])[Br:3] → CC1C(O)=NCO[C:1]1=[CH2:2].[BrH:3] (loss of hydrogen bromide): broken C1–Br3, C2–H4; formed Br3–H4; ΔE +26.1 kcal/mol

C[C@H]1C([OH:1])=[N:2]CO[C@@]1(C)Br → C[C@H]1C(=[O:1])[NH:2]CO[C@@]1(C)Br ([1,3] hydrogen shift): broken O1–H3; formed N2–H3; ΔE -6.6 kcal/mol

C[C@H:1]1C(O)=NC[O:2][C@@:3]1(C)[Br:4] → C[C:1]1=[C:3](C)[OH+:2]CN=C1O.[Br-:4] (loss of bromide): broken C1–H5, C3–Br4; formed O2–H5; ΔE +58.5 kcal/mol

C[C@@]1(Br)OC[N:2]=C(O)[C@@H:1]1C → CC1(Br)OC[NH:2]C(O)=[C:1]1C (rearrangement): broken C1–H3; formed N2–H3; ΔE +7.8 kcal/mol

C[C@H]1C(O)=NC[O:1][C@:2]1(Br)[CH3:3] → CC(/C(O)=N\C[OH:1])[C:2](Br)=[CH2:3] (rearrangement): broken O1–C2, C3–H4; formed O1–H4; ΔE +23.8 kcal/mol

C[C@@]1(Br)OCN=[C:2]([OH:3])[C@@H:1]1C → CC(Br)(OCN=[C:2]=[O:3])[CH2:1]C (rearrangement): broken C1–C2, O3–H4; formed C1–H4; ΔE +6.4 kcal/mol

CN1SC(=[CH2:1])[CH:2]1[Cl:3] → CN1SC([CH2:1][Cl:3])=[CH:2]1 ([1,3] shift of a group): broken C2–Cl3; formed C1–Cl3; ΔE -0.1 kcal/mol

CN1S[C:2](=[CH2:1])[CH:3]1[Cl:4] → CN1S[C@@:2]2([Cl:4])[CH2:1][C@@H:3]12 (rearrangement): broken C3–Cl4; formed C1–C3, C2–Cl4; ΔE +16.1 kcal/mol

ClC1C(=[CH2:1])[S:2][N:3]1[CH3:4] → ClC(C([CH3:1])=[S:2])[N:3]=[CH2:4] (rearrangement): broken S2–N3, C4–H5; formed C1–H5; ΔE -17.2 kcal/mol

Cl[C:1]1(Cl)N=C[CH2:2]1 → Cl[C:1](Cl)=NC=[CH2:2] (ring opening): broken C1–C2; ΔE -9.3 kcal/mol

Cl[C:2]1([Cl:1])C[CH:3]=N1 → Cl[C:2]1=N[CH:3]([Cl:1])C1 ([1,3] shift of a group): broken Cl1–C2; formed Cl1–C3; ΔE -6.2 kcal/mol

Cl[C:2]1([Cl:1])N=C[CH2:3]1 → Cl[C:2]1=[CH:3]C=N1.[ClH:1] (loss of hydrogen chloride): broken Cl1–C2, C3–H4; formed Cl1–H4; ΔE +49.8 kcal/mol

Cl[C:2]1([Cl:1])C[CH:3]=[N:4]1 → Cl[C@@:2]12C[C@@H:3]1[N:4]2[Cl:1] (rearrangement): broken Cl1–C2; formed Cl1–N4, C2–C3; ΔE +52.2 kcal/mol

ClC1(Cl)N=[CH:2][CH2:1]1 → ClC(Cl)([N+]#[C-:2])[CH3:1] (rearrangement): broken C1–C2, C2–H3; formed C1–H3; ΔE -1.6 kcal/mol

Cl[C:1]1(Cl)[CH2:2][CH:3]=[N:4]1 → Cl[C:1](Cl)=[CH2:2].[CH:3]#[N:4] (retro-[2+2] cycloaddition): broken C1–N4, C2–C3; ΔE +1.9 kcal/mol

CCC(C)(C)C(C)(NC)[NH:1][OH:2] → CCC(C)(C)C(C)(NC)[NH2+:1][O-:2] ([1,2] hydrogen shift): broken O2–H3; formed N1–H3; ΔE +14.3 kcal/mol

CCC(C)(C)[C:1](NO)([CH3:2])[NH:3]C → CCC(C)(C)[C:1](NO)=[CH2:2].C[NH2:3] (loss of methylamine): broken C1–N3, C2–H4; formed N3–H4; ΔE +15.2 kcal/mol

C/C(CCl)=C1/CC2=N[CH2:1][CH:2]21 → C/C(CCl)=C1/CC(N=[CH2:1])=[CH:2]1 (ring opening): broken C1–C2; ΔE -30.6 kcal/mol

C/C(CCl)=C1/C[C:1]2=[N:2][CH2:3][CH:4]12 → C/C(CCl)=C(/C[C:1]#[N:2])[CH:4]=[CH2:3] (rearrangement): broken C1–C4, N2–C3; ΔE -59.4 kcal/mol

C/[C:1](CCl)=[C:2]1/C[C:3]2=N[CH2:4]C12 → C[C@H:1](CCl)[C@@:2]12C[C@@:3]13N=[CH:4][C@@H]23 (rearrangement): broken C4–H5; formed C1–H5, C2–C3; ΔE +24.6 kcal/mol

C/C(=C1\C2CN=C2[CH2:3]1)[CH2:1][Cl:2] → CC(C1=[CH:3]C2=NCC21)=[CH2:1].[ClH:2] (loss of hydrogen chloride): broken C1–Cl2, C3–H4; formed Cl2–H4; ΔE +21.9 kcal/mol

C/C(CCl)=[C:1]1\C2C(=N[CH2:3]2)[CH2:2]1 → C/C(CCl)=[CH:1]\C1C(=[CH2:2])N=[CH:3]1 (rearrangement): broken C1–C2, C3–H4; formed C1–H4; ΔE -29.4 kcal/mol